Calculated reaction energies (electronic energies, gas phase; products apart; closed-shell steps only)

C[C@@H]1BN[C:1]2=C[C@@H:2]12>>CC1BN[C:1]C=[CH:2]1
broken C1–C2
reaction energy -17.4 ± 0.5 kcal/mol

C[C@@H:1]1BNC2=[CH:2][C@H:3]21>>C[C:1]1=[CH:3]C(=[CH2:2])NB1
broken C1–H4, C2–C3; formed C2–H4
reaction energy -69.3 ± 0.5 kcal/mol

C[C@H]1[C@H]2C(=[CH:2]2)N[BH:1]1>>C[C@H]1[C@H]2[C-]([NH+]=[B:1]1)[CH2:2]2
broken B1–H3; formed C2–H3
reaction energy +28.9 ± 2.1 kcal/mol

* * *

N[C@H]1CNN[C@@H:1]([NH2:2])[O:3]1>>NC(CNN[CH:1]=[NH:2])[OH:3]
broken C1–O3, N2–H4; formed O3–H4
reaction energy -0.6 ± 0.6 kcal/mol

N[C@H]1CN[NH:1][C@@H:2]([NH2:3])O1>>NC(CN[NH2:1])O[CH:2]=[NH:3]
broken N1–C2, N3–H4; formed N1–H4
reaction energy +9.4 ± 0.6 kcal/mol

N[C@@H]1NNC[C@H:2]([NH2:1])[O:3]1>>NC(NNC[CH:2]=[NH:1])[OH:3]
broken N1–H4, C2–O3; formed O3–H4
reaction energy +12.1 ± 0.6 kcal/mol

N[C@H:1]1CNN[C@@H:2](N)[O:3]1>>N[CH2:1]CNN[C:2](N)=[O:3]
broken C1–O3, C2–H4; formed C1–H4
reaction energy -17.6 ± 0.6 kcal/mol

* * *

O=[C:1]([Br:2])[C:3](=O)CCO>>O=[C:3](CCO)[Br:2].[O+]#[C-:1]
broken C1–Br2, C1–C3; formed Br2–C3
reaction energy -2.5 ± 0.6 kcal/mol

O=C(Br)C(=[O:1])[CH2:2][CH2:3][OH:4]>>O=C(Br)C([OH:1])=[CH2:2].[CH2:3]=[O:4]
broken C2–C3, O4–H5; formed O1–H5
reaction energy +23.9 ± 0.6 kcal/mol

O=C(CC[OH:3])[C:2](Br)=[O:1]>>O=C1CC[O:3][C:2]1(Br)[OH:1]
broken O3–H4; formed O1–H4, C2–O3
reaction energy -3.7 ± 0.6 kcal/mol

O=C(Br)[C:1](CC[OH:3])=[O:2]>>O=C(Br)[C:1]1([OH:2])CC[O:3]1
broken O3–H4; formed C1–O3, O2–H4
reaction energy +10.1 ± 0.6 kcal/mol

O=C(Br)C(=O)[CH2:1][CH2:2][OH:3]>>O=C(Br)C(=O)[CH:1]=[CH2:2].[OH2:3]
broken C1–H4, C2–O3; formed O3–H4
reaction energy +13.2 ± 0.6 kcal/mol

O=C(Br)C(=[O:1])[CH2:2]CO>>O=C(Br)/C([OH:1])=[CH:2]/CO
broken C2–H3; formed O1–H3
reaction energy +4.3 ± 0.6 kcal/mol